Calculated reactions, lowest barriers found (electronic energies, gas phase; relative to separate molecules; products apart, ions in contact; closed-shell steps only; machine-learned potential)

# CC(Br)S(C)=O.[CH2-][S+](C)C
- C=S([O-])C(C)Br.C[S+](C)C: activation energy 17.4 ± 0.7 kcal/mol   energy change 9.9 ± 0.7 kcal/mol
- C/C(Br)=S(\C)[O-].C[S+](C)C: activation energy 20.1 ± 0.7 kcal/mol   energy change 10.2 ± 0.7 kcal/mol
- C/S([O-])=C\Br.CC[S+](C)C: activation energy 84.3 ± 0.7 kcal/mol   energy change 5.9 ± 0.7 kcal/mol


# C=C/N=N/N.CC1=CN=NC1
- C[C@@]12C=NN(C[C@@H]1/N=N/N)C2: activation energy 22.2 ± 0.8 kcal/mol   energy change -19.1 ± 0.8 kcal/mol
- C[C@@]12CN=N[C@@H]1CC=NN2N: activation energy 23.5 ± 0.8 kcal/mol   energy change -26.7 ± 0.8 kcal/mol
- C=C/N=N/NC1(C)C=NNC1: activation energy 45.8 ± 0.8 kcal/mol   energy change -16.3 ± 0.8 kcal/mol
- C=CN(N=N)[C@@H]1N=NC[C@H]1C: activation energy 47.2 ± 0.8 kcal/mol   energy change -11.5 ± 0.8 kcal/mol


# C[C@@H]1C[C@](C)(O)[C@]1(C)N
- CC(=O)C(C)(N)C(C)C: activation energy 76.2 ± 0.6 kcal/mol   energy change -10.9 ± 0.6 kcal/mol
- CCCC(C)(O)C(C)=N: activation energy 86.3 ± 0.6 kcal/mol   energy change -6.0 ± 0.6 kcal/mol


# C=NC(=S)/C=C/C
- C[C@@H]1CN=C2S[C@@H]21: activation energy 45.2 ± 2.1 kcal/mol   energy change 25.1 ± 0.5 kcal/mol
- C#CC.CN=C=S: activation energy 62.2 ± 0.5 kcal/mol   energy change 22.9 ± 0.5 kcal/mol
- C#N.CCC=C=S: activation energy 62.5 ± 0.5 kcal/mol   energy change 15.7 ± 0.5 kcal/mol
- C/C=C1/S/C1=N/C: activation energy 66.0 ± 0.5 kcal/mol   energy change 20.0 ± 0.5 kcal/mol
- C=C/C=C(/S)N=C: activation energy 66.9 ± 0.5 kcal/mol   energy change 8.0 ± 0.5 kcal/mol
- C=CC1C(=S)N1C: activation energy 73.5 ± 0.5 kcal/mol   energy change 23.8 ± 0.5 kcal/mol


# CC(S)C(=O)CS
- C[C@@H]1S[C@@]1(O)CS: activation energy 37.0 ± 0.5 kcal/mol   energy change 5.2 ± 0.5 kcal/mol
- C[C@@H](S)[C@@]1(O)CS1: activation energy 39.6 ± 0.5 kcal/mol   energy change 6.6 ± 0.5 kcal/mol
- C[C@@H](S)[C@]1(O)CS1: activation energy 40.4 ± 0.5 kcal/mol   energy change 7.1 ± 0.5 kcal/mol
- CC(S)/C(O)=C\S: activation energy 65.8 ± 0.5 kcal/mol   energy change 10.2 ± 0.5 kcal/mol
- CC1SC1=O.CS: activation energy 69.7 ± 0.5 kcal/mol   energy change 24.9 ± 0.5 kcal/mol
- CCS.O=C1CS1: activation energy 71.4 ± 0.5 kcal/mol   energy change 27.7 ± 0.5 kcal/mol
- CC=S.O=CCS: activation energy 77.1 ± 2.1 kcal/mol   energy change 28.2 ± 0.5 kcal/mol
- C=S.CC(S)C=O: activation energy 77.8 ± 2.1 kcal/mol   energy change 31.7 ± 0.5 kcal/mol


# C1CCC(C2OCO2)C1
- C=O.O=CC1CCCC1: activation energy 38.6 ± 0.4 kcal/mol   energy change 0.4 ± 0.4 kcal/mol